Loss of carbon dioxide: 12 computed examples (electronic energies, gas phase; products apart; closed-shell steps only)

barrier, reaction energy in kcal/mol
CCC=C=C(CC)C(=O)O → CCC=C=CCC.O=C=O: 67.6 ± 0.4, -1.7 ± 0.4
CC(C)C(O)CCC(=O)O → CCC(O)C(C)C.O=C=O: 75.4 ± 0.4, -4.3 ± 0.4
CSC(O)CCC(=O)O → CCC(O)SC.O=C=O: 77.3 ± 0.6, -3.1 ± 0.6
O=C(O)CCCO → CCCO.O=C=O: 77.3 ± 0.3, -3.2 ± 0.3
O=C(O)CCO → CCO.O=C=O: 78.3 ± 0.2, -2.7 ± 0.3
O=C(O)C(O)CF → O=C=O.OCCF: 79.8 ± 0.5, -4.6 ± 0.5
N#Cc1ccc(CC(O)C(=O)O)cc1 → N#Cc1ccc(CCO)cc1.O=C=O: 80.9 ± 1.0, -3.4 ± 1.0
O=C(O)C1(O)CN(P)C1 → O=C=O.OC1CN(P)C1: 81.5 ± 0.7, -2.2 ± 0.6
O=C(O)CC[C@H](O)[C@@H]1CO1 → CC[C@H](O)[C@@H]1CO1.O=C=O: 81.6 ± 0.4, -4.0 ± 0.4
CC(O)C(=O)O → CCO.O=C=O: 82.0 ± 0.2, -2.1 ± 0.2
CC(=O)CC(O)C(=O)O → CC(=O)CCO.O=C=O: 83.5 ± 0.4, -3.1 ± 0.4
O=C(O)CCC(O)C(=O)O → O=C(O)CCCO.O=C=O: 84.2 ± 0.4, -3.3 ± 0.4